Calculated reaction energies (gas phase, no zero-point energy; from a machine-learned potential, ±0.6 kcal/mol)

reaction, reaction energy (kcal/mol)
CBC(C)C(=S)C(C)C>>CB/C(C)=C(\S)C(C)C  +1.9
CBC(C)C(=S)C(C)C>>CBCC(C)C(=S)CC  +2.1
CBC(C)C(=S)C(C)C>>CBC(C)C(S)=C(C)C  +4.4
CBC(C)C(=S)C(C)C>>CB(C(C)C)C(C)C=S  -2.8